Calculated relative energies of isomers, kcal/mol (electronic energies, gas phase; best shapes found; machine-learned potential, ±0.7 kcal/mol)

| isomer | energy |
|---|---|
| C=C(CC=O)OC(=N)OC | 0.0 |
| COC1=C(C(C)=O)CON1 | 30.5 |
| C=C1O[C@]2(OC)NOC[C@H]12 | 44.3 |